Easiest computed reactions found for ClC/C=C/C1CC1, by partner (electronic energies, gas phase; relative to separate molecules; ±0.8 kcal/mol)

barrier and reaction energy in kcal/mol
hydrogen fluoride → FC(CCCl)C1CC1   44.0   -13.4
boron trifluoride → FB(F)[C@@H](C1CC1)[C@@H](F)CCl   41.9   21.2
phenol → OC1=C[C@@H]2C=C[C@H]1[C@@H](CCl)[C@@H]2C1CC1   39.8   1.9
ozone → ClC[C@@H]1OOO[C@H]1C1CC1   3.6   -55.6
methyl vinyl ether → CO[C@@H](C)[C@@H](/C=C/Cl)C1CC1   41.4   -19.4
methanol → COC(CCCl)C1CC1   54.5   -17.3
hydrogen cyanide → N=CC(/C=C\Cl)C1CC1   39.9   -6.5
1,3-butadiene → ClC[C@@H]1CC=CC[C@H]1C1CC1   25.1   -43.4